Computed reactant, transition state and product (electronic energies, gas phase; ±0.6 kcal/mol)

CC(N)=C1OC(O)O1 → CC(N)=C=O.O=CO (retro-[2+2] cycloaddition)

Start (Å)
C 0.384 -1.440 -1.469
C 0.372 -0.903 -0.078
N 0.914 -1.733 0.939
C -0.040 0.324 0.190
O -0.108 1.028 1.382
C -0.456 2.169 0.585
O -1.634 2.747 0.888
O -0.455 1.376 -0.607
H -0.039 -0.721 -2.167
H 1.403 -1.673 -1.774
H -0.201 -2.359 -1.533
H 0.878 -1.286 1.845
H 0.416 -2.611 0.998
H 0.313 2.936 0.587
H -2.314 2.064 0.876

Saddle point (Å), 30.0 kcal/mol above the start
C 0.421 -1.293 -1.387
C 0.413 -0.942 0.061
N 1.114 -1.828 0.933
C -0.133 0.152 0.599
O -0.240 0.690 1.757
C -0.655 2.191 0.352
O -1.607 3.060 0.409
O -0.817 1.131 -0.352
H -0.141 -0.572 -1.974
H 1.444 -1.335 -1.765
H -0.023 -2.277 -1.547
H 1.066 -1.489 1.885
H 0.709 -2.756 0.909
H 0.303 2.538 0.707
H -2.419 2.650 0.075

Product (Å), -6.8 kcal/mol from the start
C 0.554 -1.328 -1.074
C 0.810 -1.279 0.401
N 1.511 -2.368 1.027
C 0.417 -0.269 1.152
O 0.083 0.597 1.865
C -1.536 2.457 -0.053
O -2.340 3.491 -0.328
O -1.132 1.676 -0.870
H 0.009 -0.447 -1.405
H 1.497 -1.383 -1.617
H -0.027 -2.217 -1.320
H 2.415 -2.097 1.387
H 0.981 -2.804 1.766
H -1.300 2.420 1.011
H -2.510 3.469 -1.279

Changing bonds at start, saddle and product (Å; atoms numbered as listed): C4–O8 1.38, 1.53, 3.21; O5–C6 1.43, 2.10, 3.12